Calculated barriers (gas phase, no zero-point energy; ±0.8 kcal/mol)

From CNC(C)(C)C(C)(N)C(F)=S
* C[NH2+]C(C)(C)C(F)([S-])C(C)=N, Ea = 48 kcal/mol
* C=C(C(F)=S)C(C)(C)NC.N, Ea = 76 kcal/mol